Calculated reactions and barriers (electronic energies, gas phase; reactants and products apart; closed-shell steps only; from a machine-learned potential)

C1=[N:1]OCO[NH:2]1.O=C[C:3]1=[C:4](S)C1 → O=C[C@@H:3]1C[C@@:4]1(S)[N:1]1C=[N:2]OCO1 (addition): broken N2–H5; formed N1–C4, H5–C3; Ea = 25.9 ± 0.8 kcal/mol, ΔE = -43.7 ± 0.8 kcal/mol

C1=[N:1]OCO[NH:2]1.O=C[C:3]1=[C:4](S)C1 → O=C[C@:3]1([N:1]2C=[N:2]OCO2)C[C@@H:4]1S (addition): broken N2–H5; formed N1–C3, H5–C4; Ea = 30.5 ± 0.8 kcal/mol, ΔE = -43.1 ± 0.8 kcal/mol

ClC/[CH:1]=C/C=[O:2].c1c[cH:3]c[nH]1 → ClC[CH:1](/C=C\[OH:2])[c:3]1cc[nH]c1 (addition): broken C3–H4; formed C1–C3, O2–H4; Ea = 32.6 ± 0.8 kcal/mol, ΔE = -16.6 ± 0.8 kcal/mol

O=C/[CH:1]=C/[CH2:2]Cl.c1c[cH:3][cH:4][nH]1 → O=C[C@@H:1](/C=[CH:2]/Cl)[C@@H:3]1C=CN[CH2:4]1 (addition): broken C2–H5; formed C1–C3, H5–C4; Ea = 41.7 ± 0.8 kcal/mol, ΔE = 4.2 ± 0.8 kcal/mol

O=C/[CH:2]=[CH:1]/CCl.c1c[nH:4]c[cH:3]1 → O=C[C@@H:2]([CH2:1]CCl)[C@@H:3]1C=C[N:4]=C1 (addition): broken N4–H5; formed C1–H5, C2–C3; Ea = 50.8 ± 0.8 kcal/mol, ΔE = -5.4 ± 0.8 kcal/mol

C([SiH3:1])[NH2:2] → C([SiH2-:1])[NH3+:2] ([1,3] hydrogen shift): broken Si1–H3; formed N2–H3; Ea = 55.2 ± 0.2 kcal/mol, ΔE = 45.4 ± 0.2 kcal/mol

[SiH3:1][CH2:2][NH2:3] → [SiH2:1]([CH3:2])[NH2:3] (rearrangement): broken Si1–H4, C2–N3; formed Si1–N3, C2–H4; Ea = 70.9 ± 0.3 kcal/mol, ΔE = -35.1 ± 0.2 kcal/mol

C([NH2:1])[SiH3:2] → C1[NH:1][SiH2:2]1.[H:3][H:4] (loss of hydrogen): broken N1–H3, Si2–H4; formed N1–Si2, H3–H4; Ea = 75.7 ± 0.2 kcal/mol, ΔE = 34.2 ± 0.2 kcal/mol

N[CH2:2][SiH3:1] → N[CH:2]=[SiH2:1].[H:3][H:4] (loss of hydrogen): broken Si1–H3, C2–H4; formed H3–H4; Ea = 81.7 ± 0.2 kcal/mol, ΔE = 50.0 ± 0.2 kcal/mol

[SiH3][CH2:1][NH2:2] → [H:3][H:4].[SiH3][CH:1]=[NH:2] (loss of hydrogen): broken C1–H3, N2–H4; formed H3–H4; Ea = 108.4 ± 0.2 kcal/mol, ΔE = 33.0 ± 0.2 kcal/mol

CS/[CH:1]=C/C=[O:2].[PH3:3] → CS[CH2:1]/C=C\[O:2][PH2:3] (addition): broken P3–H4; formed C1–H4, O2–P3; Ea = 44.3 ± 0.6 kcal/mol, ΔE = -12.8 ± 0.5 kcal/mol

CS/[CH:1]=[CH:2]/C=O.[PH3:3] → CS[CH:1]([CH2:2]C=O)[PH2:3] (addition): broken P3–H4; formed C1–P3, C2–H4; Ea = 46.4 ± 0.5 kcal/mol, ΔE = -16.2 ± 0.5 kcal/mol

CS/[CH:1]=[CH:2]/C=O.[PH3:3] → CS[CH2:1][CH:2](C=O)[PH2:3] (addition): broken P3–H4; formed C1–H4, C2–P3; Ea = 49.5 ± 2.1 kcal/mol, ΔE = -18.2 ± 0.5 kcal/mol